Lowest calculated barriers found (gas phase, electronic energies; ±0.6 kcal/mol)

NC(=O)COP(=O)([O-])O
- N=C([O-])COP(=O)(O)O: Ea = 28.6 kcal/mol; energy change +28.3 kcal/mol
- N/C([O-])=C\OP(=O)(O)O: Ea = 41.9 kcal/mol; energy change +35.6 kcal/mol
- N=C(O)COP(=O)([O-])O: Ea = 48.2 kcal/mol; energy change +17.5 kcal/mol
- N/C(O)=C\OP(=O)([O-])O: Ea = 68.7 kcal/mol; energy change +33.0 kcal/mol